Calculated reactions, lowest barriers found (gas phase, no zero-point energy; products apart; from a machine-learned potential)

**FC/C=N/CS**

| product | reaction energy (kcal/mol) | barrier (kcal/mol) | kind |
|---|---|---|---|
| FC/C=[NH+]/C[S-] | 25 ± 1 | 35 ± 1 | [1,3] hydrogen shift |
| C=NC(S)CF | 0 ± 1 | 53 ± 1 | [1,3] shift of a group |
| FCCN1CS1 | 14 ± 1 | 65 ± 2 |  |
| F/C=C/NCS | 4 ± 1 | 66 ± 1 | [1,3] hydrogen shift |
| FC1CN1CS | 13 ± 1 | 78 ± 2 |  |
| C=C=NCS.F | 16 ± 1 | 79 ± 1 | loss of hydrogen fluoride |